[R]CN with silane: calculated barriers against R (gas phase, electronic energies; reactants and products apart; lowest routes found; from a machine-learned potential, ±0.4 kcal/mol)

R = hydroxymethyl: NCCO.[SiH4] → OCCN[SiH3].[H][H]

| R | barrier relative to R = H (kcal/mol) | reaction energy (kcal/mol) |
|---|---|---|
| trimethylsilyl | -1.0 | -6.7 |
| methyl | -0.5 | -6.5 |
| dimethylphosphino | -0.4 | -6.9 |
| H | 0.0 | -6.2 |
| isopropenyl | 0.2 | -6.2 |
| cyclopropyl | 1.1 | -6.7 |
| chloromethyl | 1.3 | -6.4 |
| 2-furyl | 1.4 | -5.8 |
| propynyl | 1.4 | -4.9 |
| cyclobutyl | 1.9 | -6.3 |
| hydroxymethyl | 3.2 | -5.8 |
| methylthio | 4.2 | -6.0 |
| methoxy | 4.5 | -5.9 |
| formyl | 4.7 | -6.4 |
| hydroxy | 4.8 | -6.0 |
| cyano | 7.0 | -4.9 |
| phenoxy | 7.6 | -4.4 |
| bromo | 7.7 | -5.3 |
(R = H: 40.5 kcal/mol)